Partners for C=CC(=O)C[SiH3]: lowest computed barriers found (gas phase, electronic energies; relative to separate molecules; closed-shell steps only; ±0.6 kcal/mol)

- dimethylborane → CB(C)C(C)C(=O)C[SiH3] (barrier 2.8 kcal/mol, reaction energy -35.4 kcal/mol)
- imidazole → O=C(C[SiH3])[C@@H]1C[C@H]2C=N[C@@H]1N2 (barrier 16.2 kcal/mol, reaction energy -5.9 kcal/mol)
- 1,3-butadiene → O=C(C[SiH3])C1CC=CCC1 (barrier 16.9 kcal/mol, reaction energy -43.6 kcal/mol)
- pyrrole → [SiH3]CC1=CC[C@@H]2NC=C[C@@H]2O1 (barrier 22.2 kcal/mol, reaction energy -1.7 kcal/mol)
- pyridine → O=C(C[SiH3])[C@@H]1C[C@@H]2C=C[C@H]1C=N2 (barrier 24.7 kcal/mol, reaction energy -5.0 kcal/mol)
- silane → C/C=C(/C[SiH3])O[SiH3] (barrier 27.6 kcal/mol, reaction energy -40.4 kcal/mol)
- hydrogen cyanide → [SiH3]CC1=CCN=CO1 (barrier 28.5 kcal/mol, reaction energy -13.9 kcal/mol)
- hydrogen fluoride → C=CC(O)(F)C[SiH3] (barrier 32.9 kcal/mol, reaction energy -5.7 kcal/mol)
- phosphine → O/C(=C\CP)C[SiH3] (barrier 36.1 kcal/mol, reaction energy -13.6 kcal/mol)
- methanol → COCCC(=O)C[SiH3] (barrier 45.9 kcal/mol, reaction energy -16.5 kcal/mol)
- trimethylamine → CN(C)CCCC(=O)C[SiH3] (barrier 58.6 kcal/mol, reaction energy -23.8 kcal/mol)